Computed barriers and reaction energies (electronic energies, gas phase; products apart; closed-shell steps only; ±0.6 kcal/mol)

CC(C)[N:3]([CH2:2][C:1](C)=N)[OH:4]>>CC(C)[N:3]=[CH2:2].C[C:1](=N)[OH:4]
broken C1–C2, N3–O4; formed C1–O4
activation energy 64 kcal/mol   reaction energy -24 kcal/mol

CC(=[NH:1])[CH2:2]N(O)C(C)C>>C/C([NH2:1])=[CH:2]\N(O)C(C)C
broken C2–H3; formed N1–H3
activation energy 65 kcal/mol   reaction energy 3 kcal/mol

CC(=N)C[N:1]([OH:2])[CH:3](C)C>>CC(=N)C[N:1]=[C:3](C)C.[OH2:2]
broken N1–O2, C3–H4; formed O2–H4
activation energy 65 kcal/mol   reaction energy -27 kcal/mol

CC(=N)C[N:1]([OH:2])[CH:3](C)[CH3:4]>>CC(=N)C/[N:1]=[CH:3]/C.[OH:2][CH3:4]
broken N1–O2, C3–C4; formed O2–C4
activation energy 98 kcal/mol   reaction energy -9 kcal/mol

CC(C)N(O)C[C:2]([CH3:1])=[NH:3]>>CC(C)N(O)C[C:2]#[N:3].[CH4:1]
broken C1–C2, N3–H4; formed C1–H4
activation energy 102 kcal/mol   reaction energy 7 kcal/mol